Ring opening: 10 computed examples (electronic energies, gas phase; closed-shell steps only; machine-learned potential)

reaction energy, barrier in kcal/mol
C=CC#CPN1OS1 | C=CC#C[PH]#[N+]S[O-] | -71 ± 1 | 13 ± 2
CCNC1=C2OCNC2C1 | C=C(NCC)C1=CNCO1 | -24 ± 1 | 22 ± 1
CCC1=COC(Br)N=C1 | CC/C(C=O)=C/N=C\Br | +6 ± 1 | 24 ± 1
CC1=C(SCO)CO1 | C=C(SCO)C(C)=O | -26 ± 1 | 27 ± 1
C#C/N=C1/NC(C)S1 | C#C/N=C([S-])/[NH+]=C/C | +12 ± 1 | 30 ± 1
OC1C=NSS1 | O/C=C\N=S=S | +14 ± 1 | 31 ± 1
CCO[C@H]1N[C@@H]1CF | CCO/C=[NH+]/[CH-]CF | +26 ± 1 | 40 ± 1
NC1=CCCC=C1F | C=C/C(N)=C(/F)C=C | +16 ± 1 | 47 ± 1
C[C@H]1C[C@H](NC=S)SS1 | CC(C/C=[NH+]/C=S)S[S-] | +42 ± 2 | 51 ± 2
C[C@H]1CCC=C2OCS[C@H]21 | C=[O+]C1=CCC[C@H](C)[C@@H]1[S-] | +71 ± 2 | 72 ± 2